Lowest calculated barriers found (gas phase, no zero-point energy; products apart; from a machine-learned potential, ±0.5 kcal/mol)

Reactions of C/C=N\C(F)=C=O

| product | barrier (kcal/mol) | reaction energy (kcal/mol) |
|---|---|---|
| C=C/N=C/F.[C-]#[O+] | 53 | -17 |
| C=C/N=C(\F)C=O | 54 | -18 |
| C=CN=C=C=O.F | 69 | 24 |